Easiest reactions found, calculated (electronic energies, gas phase; products apart, ions in contact; closed-shell steps only)

**O=C(Cl)[BH2-]C1C=[S+]CPC1**

| product | reaction energy (kcal/mol) | barrier (kcal/mol) | kind |
|---|---|---|---|
| [O+]#C[BH-](Cl)C1CCPCS1 | -42.3 ± 0.7 | 7.7 ± 0.7 |  |

**C[C@@H]1N[C@H](C)[C@@]2(C)CN[C@@]12C**

| product | reaction energy (kcal/mol) | barrier (kcal/mol) | kind |
|---|---|---|---|
| C=N.CC1=C(C)[C@@H](C)N[C@H]1C | 13.1 ± 0.8 | 62.9 ± 2.1 | retro-[2+2] cycloaddition |
| CCN[C@H](C)[C@@]1(C)CN=C1C | 11.6 ± 0.8 | 98.4 ± 0.8 |  |

**C=C(O)COCC1=CCC1**

| product | reaction energy (kcal/mol) | barrier (kcal/mol) | kind |
|---|---|---|---|
| C=CC(=C)COCC(=C)O | -7.7 ± 0.4 | 38.0 ± 0.5 | ring opening |
| O=C1COC[C@@H]2CC[C@H]2C1 | -28.7 ± 0.4 | 44.4 ± 0.4 |  |
| C=C(C)O.O=CC1=CCC1 | 0.1 ± 0.4 | 50.2 ± 0.4 |  |
| C#CCOCC1=CCC1.O | 32.6 ± 0.4 | 87.1 ± 0.4 | loss of water |
| C=C=O.COCC1=CCC1 | 18.8 ± 0.4 | 103.4 ± 0.4 | loss of ketene |

**C=C(CC=O)/C(=C\NC)CC**

| product | reaction energy (kcal/mol) | barrier (kcal/mol) | kind |
|---|---|---|---|
| CCC1=C(CC=O)CC1NC | 7.0 ± 0.8 | 52.3 ± 0.8 | ring closure (ring of 4) |

**[BH3-]C(C=[OH+])P(C)C**

| product | reaction energy (kcal/mol) | barrier (kcal/mol) | kind |
|---|---|---|---|
| BC(CO)P(C)C | -14.6 ± 0.5 | 0.6 ± 0.5 | [1,3] hydrogen shift |
| C=PC.[BH3-]CC=[OH+] | 32.5 ± 0.5 | 93.6 ± 0.5 |  |
| C.[BH3-]C(C=[OH+])P=C | 28.0 ± 0.5 | 97.2 ± 0.5 | loss of methane |

**C/C=C(/C)OCSC=N**

| product | reaction energy (kcal/mol) | barrier (kcal/mol) | kind |
|---|---|---|---|
| C/C=C(/C)[O-].C=[S+]C=N | 50.6 ± 2.1 | 52.5 ± 2.1 | dissociation |
| C/C=C(/C)NC=S.C=O | -0.1 ± 0.6 | 53.3 ± 0.7 | loss of formaldehyde |
| C=S.CC(=O)C(C)C=N | 4.5 ± 0.6 | 56.1 ± 0.7 |  |
| C/C=C(/C)OC=N.C=S | 15.2 ± 0.6 | 59.4 ± 0.6 |  |

**CC[C@@](C)(F)C(C)(C)[C@@H](Cl)Br**

| product | reaction energy (kcal/mol) | barrier (kcal/mol) | kind |
|---|---|---|---|
| C/C=C(/C)C(C)(C)C(Cl)Br.F | 15.0 ± 0.8 | 61.9 ± 0.8 | loss of hydrogen fluoride |
| C[C@H]1[C@@H](Br)C(C)(C)[C@]1(C)F.Cl | 9.0 ± 0.8 | 73.2 ± 0.8 | loss of hydrogen chloride |
| C.CCC(C)(F)/C(C)=C(/Cl)Br | 19.7 ± 0.8 | 117.1 ± 0.8 | loss of methane |

**CC(=N)PCN**

| product | reaction energy (kcal/mol) | barrier (kcal/mol) | kind |
|---|---|---|---|
| C/C(N)=P/CN | -4.9 ± 0.4 | 36.0 ± 0.4 |  |
| CC(=N)[P-]C[NH3+] | 37.5 ± 0.5 | 47.0 ± 0.4 | [1,3] hydrogen shift |
| C/C(N)=P\CN | 1.1 ± 0.4 | 48.1 ± 0.4 | [1,3] hydrogen shift |
| CC1(N)NCP1 | 5.5 ± 0.4 | 58.9 ± 0.4 |  |
| C.N#CPCN | 1.6 ± 0.4 | 100.3 ± 0.5 | loss of methane |